Computed reactions, easiest found (gas phase, electronic energies; products apart; ±0.8 kcal/mol)

From C[C@]12OC(=NC1=O)O[C@@]2(F)Br
* C/C(OC(=O)N=C=O)=C(\F)Br, activation energy 15 kcal/mol   energy change -70 kcal/mol
* C[C@@]12OC1=NC(=O)O[C@@]2(F)Br, activation energy 18 kcal/mol   energy change -25 kcal/mol
* CC(=O)C(F)(Br)OC#N.[C-]#[O+], activation energy 21 kcal/mol   energy change -40 kcal/mol